Calculated reactions, lowest barriers found (gas phase, electronic energies; products apart; closed-shell steps only; from a machine-learned potential, ±0.7 kcal/mol)

reaction, barrier, reaction energy (kcal/mol)
CCOC(C=N)NN>>CCO.N=C/C=N/N  60.1  5.7
O=C(CB(O)O)SCCCO>>C=C(OB(O)O)SCCCO  35.2  -1.2
O=C(CB(O)O)SCCCO>>C=CCO.OB(O)CC(O)=S  56.7  29.9
O=C(CB(O)O)SCCCO>>OCCCOC(=S)CB(O)O  63.3  13.6
O=C(CB(O)O)SCCCO>>OCCC/[S+]=C(/O)C=[B-](O)O  68.3  12.9
O=C(CB(O)O)SCCCO>>C=CCSC(=O)CB(O)O.O  73.0  18.5
O=C(CB(O)O)SCCCO>>C=CCO.O=C(S)CB(O)O  75.2  27.1
CC(=O)SCCC#N>>C=CC#N.CC(O)=S  51.2  27.9
CC(=O)SCCC#N>>C=C=O.N#CCCS  64.5  35.3
CC(=O)SCCC#N>>CC1(O)N=C=CCS1  64.8  51.2
CC(=O)SCCC#N>>C=C(O)SCCC#N  70.9  21.7
CC(=O)SCCC#N>>C=CC#N.CC(=O)S  77.5  26.1